Computed reactions and their energies (gas phase, electronic energies; ±0.6 kcal/mol)

reaction, reaction energy (kcal/mol)
CC[C@]12C[C@@]1(Cl)OCO2 -> C=C1OCOC1(Cl)CC | -19.0
CC[C@]12C[C@@]1(Cl)OCO2 -> [CH2-]/[O+]=C(\CC)CC(=O)Cl | 28.0
CC[C@]12C[C@@]1(Cl)OCO2 -> CCC1=C(C)OC(Cl)O1 | -23.2
CC[C@]12C[C@@]1(Cl)OCO2 -> C/C=C1\OCOC1(C)Cl | -20.9
CC[C@]12C[C@@]1(Cl)OCO2 -> C/C=C1/OCOC1(C)Cl | -18.8
CC[C@]12C[C@@]1(Cl)OCO2 -> CCC1=CC1(Cl)OCO | 19.6
CC[C@]12C[C@@]1(Cl)OCO2 -> CCC1(OCO)C=C1Cl | 28.4